Computed reactions and their energies (gas phase, electronic energies; products apart; closed-shell steps only; from a machine-learned potential)

product, reaction energy (kJ/mol)

C=C(C)C(Br)CC(=O)OC
Br.C=C(C)/C=C/C(=O)OC	63 ± 3  (loss of hydrogen bromide)
C=C1C[C@@](O)(OC)C[C@@H]1Br	49 ± 3
C=C(OC)OC/C(C)=C\Br	164 ± 3  ([3,3] sigmatropic shift)
COC1=CC(Br)C(C)(C)O1	44 ± 3
CC[C@@]1(C)OC(=O)C[C@H]1Br	-81 ± 3
C[C@@H]1CCOC(=O)C[C@@H]1Br	-50 ± 3

OCCCC(O)Br
Br.O=CCCCO	49 ± 2  (loss of hydrogen bromide)
Br.O/C=C\CCO	74 ± 2  (loss of hydrogen bromide)
C=CCC(O)Br.O	46 ± 2  (loss of water)
O.OCC/C=C/Br	70 ± 2  (loss of water)
O=C(Br)CCCO.[H][H]	72 ± 2  (loss of hydrogen)
O=CCCC(O)Br.[H][H]	106 ± 2  (loss of hydrogen)

FC(F)CC(Br)c1ccc(C(F)(F)F)cc1
Br.FC(F)/C=C/c1ccc(C(F)(F)F)cc1	82 ± 5  (loss of hydrogen bromide)
F.F/C=C/C(Br)c1ccc(C(F)(F)F)cc1	97 ± 5  (loss of hydrogen fluoride)

CC(C)CC(Br)CC#N
Br.CC(C)/C=C/CC#N	84 ± 3  (loss of hydrogen bromide)
Br.CC(C)C/C=C\C#N	76 ± 3  (loss of hydrogen bromide)
C=C=N.CC(C)/C=C/Br	215 ± 3
C=C=N.CC(C)/C=C\Br	214 ± 3
CC(C)CC(Br)C=C=N	106 ± 3
CC1(C)CC(Br)CC1=N	-4 ± 3

CC(F)Br
Br.C=CF	96 ± 1  (loss of hydrogen bromide)
C=CBr.F	71 ± 1  (loss of hydrogen fluoride)
FCCBr	11 ± 1

OCCC(Br)c1cccs1
Br[C@@H]1CCO[C@]12CC=CS2	36 ± 3
Br[C@@H]1CCO[C@@]12CC=CS2	43 ± 3
Br[C@@H]1CCO[C@H]2C=CS[C@H]12	50 ± 3
C=O.CC(Br)c1cccs1	80 ± 3  (loss of formaldehyde)

COCC(Br)CCC#N
Br.CO/C=C/CCC#N	73 ± 3  (loss of hydrogen bromide)
C=C(Br)CCC#N.CO	74 ± 3  (loss of methanol)
C=C(Br)COC.C=C=N	220 ± 3
C#N.C=CC(Br)COC	136 ± 3  (loss of hydrogen cyanide)

FCC(Br)Cc1ccccc1
Br.F/C=C/Cc1ccccc1	94 ± 3  (loss of hydrogen bromide)
C=C(Br)Cc1ccccc1.F	54 ± 3  (loss of hydrogen fluoride)